Calculated reaction energies (electronic energies, gas phase; relative to separate molecules; ±0.9 kcal/mol)

reactant: C1N=N[C@@H]2O[C@H]12.O=C(Cl)OCF
product: O[C@](Cl)(OCF)N1N=C[C@H]2O[C@H]21
reaction energy: -8.7 kcal/mol

reactant: C1N=N[C@@H]2O[C@H]12.O=C(Cl)OCF
product: O[C@@](Cl)(OCF)N1N=C[C@H]2O[C@H]21
reaction energy: -8.3 kcal/mol

reactant: C1N=N[C@@H]2O[C@H]12.O=C(Cl)OCF
product: O[C@](Cl)(OCF)N1C[C@H]2OC2=N1
reaction energy: 48.4 kcal/mol

reactant: C1N=N[C@@H]2O[C@H]12.O=C(Cl)OCF
product: O[C@@](Cl)(OCF)N1C[C@H]2OC2=N1
reaction energy: 54.6 kcal/mol